Computed reactions, easiest found (gas phase, electronic energies; products apart; closed-shell steps only; ±0.6 kcal/mol)

C[C@H]1C=C[C@@H](F)[C@H](C)N1
  C[C@H]1C=C[C-](F)[C@H](C)[NH2+]1   activation energy 67 kcal/mol; energy change +60 kcal/mol
  C=CNC(C)C/C=C\F   activation energy 69 kcal/mol; energy change +21 kcal/mol
  C[C@H]1C=C=C[C@H](C)N1.F   activation energy 69 kcal/mol; energy change +51 kcal/mol
  C=C/C=C\[C@@H](F)[C@H](C)N   activation energy 70 kcal/mol; energy change +13 kcal/mol
  C/C=N\C(C)C/C=C/F   activation energy 76 kcal/mol; energy change +19 kcal/mol
  C[C@@H]1N[C@H]2C[C@H]2C[C@H]1F   activation energy 84 kcal/mol; energy change +11 kcal/mol